Computed reactions and barriers (electronic energies, gas phase; products apart; from a machine-learned potential)

C[C:1]1([SH:2])[CH2:3][N:4]1[NH2:5]>>C[C:1](=[CH2:3])[N:4]=[NH:5].[SH2:2]
broken C1–S2, C3–N4, N5–H6; formed S2–H6
barrier 159 ± 9 kJ/mol   reaction energy 14 ± 2 kJ/mol

C[C:1]1(S)N(N)[CH2:2]1>>C/[C:1](S)=[N+](\N)[CH2-:2]
broken C1–C2
barrier 187 ± 2 kJ/mol   reaction energy 88 ± 2 kJ/mol

C[C:1]1([SH:2])C[N:3]1[NH2:4]>>C[C-:1](C[N:3]=[NH:4])[SH2+:2]
broken C1–N3, N4–H5; formed S2–H5
barrier 203 ± 2 kJ/mol   reaction energy 198 ± 2 kJ/mol

N[N:3]1C[C:2]1(S)[CH3:1]>>N[NH:3]C[C:2](S)=[CH2:1]
broken C1–H4, C2–N3; formed N3–H4
barrier 223 ± 2 kJ/mol   reaction energy -38 ± 2 kJ/mol

CC1(S)N([NH2:2])[CH2:1]1>>CC1(S)N([NH3+:2])[CH-:1]1
broken C1–H3; formed N2–H3
barrier 255 ± 2 kJ/mol   reaction energy 243 ± 2 kJ/mol

FC1=C[O:1][NH:2][CH2:3][O:4]1>>FC(C=[O:1])=[O:4].[NH:2]=[CH2:3]
broken O1–N2, C3–O4
barrier 84 ± 2 kJ/mol   reaction energy -134 ± 2 kJ/mol

FC1=[CH:1]O[NH:2][CH2:3][O:4]1>>FC([CH2:1]O[N:2]=[CH2:3])=[O:4]
broken N2–H5, C3–O4; formed C1–H5
barrier 140 ± 2 kJ/mol   reaction energy -98 ± 2 kJ/mol